Calculated start, saddle point and product (gas phase, electronic energies; machine-learned potential, ±0.6 kcal/mol)

C/C=C/N(C)C(C)N → CC/C=N\C.CC=N

Reactant (Å):
C -1.4 2.3 -2.1
C -0.6 1.8 -1.0
C -0.8 0.6 -0.4
N -0.2 -0.0 0.6
C 1.0 0.7 1.1
C -0.1 -1.5 0.5
C 0.3 -2.1 1.8
N 0.8 -2.0 -0.5
H -1.9 3.3 -1.8
H -0.9 2.6 -3.0
H -2.2 1.6 -2.4
H 0.3 2.3 -0.7
H -1.7 0.0 -0.8
H 1.8 0.7 0.3
H 0.8 1.7 1.4
H 1.4 0.2 1.9
H -1.1 -1.8 0.2
H -0.3 -1.7 2.6
H 0.1 -3.2 1.8
H 1.3 -2.0 2.1
H 1.8 -1.8 -0.3
H 0.6 -1.5 -1.4

Transition state (Å), 55 kcal/mol above it:
C -0.3 1.7 -2.3
C -0.1 1.2 -0.9
C -1.1 0.7 -0.2
N -1.1 0.3 1.1
C -0.1 0.8 1.9
C -0.1 -1.8 0.3
C 1.0 -1.9 1.3
N 0.2 -1.4 -1.0
H -0.5 2.8 -2.4
H 0.5 1.5 -3.0
H -1.2 1.3 -2.8
H 0.8 1.6 -0.4
H -2.0 0.4 -0.7
H 0.9 0.7 1.5
H -0.3 1.9 2.1
H -0.1 0.3 2.9
H -1.0 -2.3 0.5
H 0.6 -1.8 2.3
H 1.4 -2.9 1.2
H 1.8 -1.2 1.1
H 0.4 -0.3 -1.0
H -0.5 -1.6 -1.6

Product (Å), at 13 kcal/mol:
C -0.3 1.7 -2.1
C 0.2 1.5 -0.7
C -0.8 1.0 0.3
N -0.7 0.8 1.5
C 0.5 1.1 2.1
C -0.5 -2.4 -0.3
C 0.3 -2.4 0.9
N -0.1 -1.9 -1.4
H -1.1 2.5 -2.1
H 0.5 2.1 -2.7
H -0.8 0.8 -2.5
H 0.7 2.4 -0.3
H -1.8 0.7 -0.2
H 1.4 0.7 1.6
H 0.7 2.2 2.2
H 0.6 0.7 3.1
H -1.4 -3.0 -0.3
H -0.2 -1.9 1.7
H 0.6 -3.4 1.3
H 1.3 -1.8 0.7
H 1.0 0.7 -0.7
H -0.8 -2.0 -2.2

Changing bonds at start, saddle and product (Å; atoms numbered as listed): N4–C6 1.47, 2.47, 3.73; N8–H21 1.01, 1.17, 2.86; C2–H21 4.30, 1.60, 1.09